Isomers, calculated energies in kcal/mol (electronic energies, gas phase; best shapes found; machine-learned potential, ±0.5 kcal/mol)

CC(=O)C(=O)BO < CC1(O)OBC1=O < CC(=O)C1(O)BO1
0, 19, 24